Calculated reactions (gas phase, electronic energies; relative to separate molecules; closed-shell steps only)

# N/N=C(/N)C=O
1. N=N/C(N)=C\O; barrier 0.59 ± 0.02 eV
2. N=C(C=O)NN; barrier 2.14 ± 0.02 eV
3. N#CN.NC=O; barrier 2.22 ± 0.02 eV
4. NC1=NNC1O; barrier 2.23 ± 0.02 eV
5. N=NC(=N)CO; barrier 2.97 ± 0.02 eV

* * *

# O=C=C(C(=O)Cl)[C@]12OC[C@H]1O2
1. C=COC(=O)C(=C=O)C(=O)Cl; barrier 1.55 ± 0.03 eV
2. O=C=C=C(Cl)OC1COC1=O; barrier 1.73 ± 0.03 eV
3. O=C/C(C(=O)Cl)=C1/OCC1=O; barrier 2.14 ± 0.03 eV

* * *

# CC(C)(F)P12=CC1O2.S=C1ON2CC12
1. CC(C)(F)P1OCC1SC1=C2CN2O1; barrier 2.53 ± 0.04 eV

* * *

# CC(CC=O)N(C)CO
1. C=O.CNC(C)CC=O; barrier 1.68 ± 0.03 eV
2. C=C(C)N(C)CO.C=O; barrier 2.66 ± 0.03 eV
3. CC(/C=C/O)N(C)CO; barrier 3.08 ± 0.03 eV
4. CC(C)N(C)COC=O; barrier 3.16 ± 0.03 eV
5. CC(/C=C\O)N(C)CO; barrier 3.30 ± 0.03 eV
6. CC(C)N(CO)CC=O; barrier 4.45 ± 0.03 eV